Computed reactions, easiest found (gas phase, electronic energies; products apart; closed-shell steps only; from a machine-learned potential)

Reactions of OB(O)C1CCC=C1C1CCC1
1. CCC[C@H]1OB(O)[C@H]2CCC=C12; Ea = 301 ± 4 kJ/mol, ΔE -29 ± 4 kJ/mol
2. C=C(CC)C1=CCCC1B(O)O; Ea = 352 ± 9 kJ/mol, ΔE -29 ± 4 kJ/mol
3. OB1O[C@H]2CC[C@@H]1[C@@H]2C1CCC1; Ea = 354 ± 4 kJ/mol, ΔE +15 ± 4 kJ/mol

---

Reactions of CC(=O)CC1=CCCC1CF
1. C/C(O)=C/C1=CCCC1CF; Ea = 290 ± 3 kJ/mol, ΔE +27 ± 3 kJ/mol
2. C[C@]1(O)C[C@]12C=CC[C@H]2CF; Ea = 295 ± 3 kJ/mol, ΔE +93 ± 3 kJ/mol
3. C[C@H]1CC2=C(CF)CC[C@@H]2O1; Ea = 323 ± 3 kJ/mol, ΔE +40 ± 3 kJ/mol
4. CC(=O)CC1=CCC=C1.CF; Ea = 346 ± 3 kJ/mol, ΔE +95 ± 3 kJ/mol
5. C.O=C=CC1=CCCC1CF; Ea = 378 ± 3 kJ/mol, ΔE +105 ± 3 kJ/mol

---

Reactions of C#CC1=CCCC1
1. C#CC1(C=C)CC1; Ea = 304 ± 9 kJ/mol, ΔE +115 ± 1 kJ/mol
2. C=C=C1C=CCC1; Ea = 345 ± 1 kJ/mol, ΔE -6 ± 1 kJ/mol
3. C=C=C1C[C@H]2C[C@@H]12; Ea = 426 ± 1 kJ/mol, ΔE +135 ± 1 kJ/mol